Computed reactant, transition state and product (gas phase, electronic energies; machine-learned potential, ±0.6 kcal/mol)

CCCC(C)(CBr)NC → CC/C=C(\C)CBr.CN (loss of methylamine)

Reactant (Å):
C -0.8 -2.3 1.8
C 0.1 -1.4 1.0
C -0.6 -0.1 0.7
C 0.1 0.9 -0.2
C 1.6 0.9 -0.0
C -0.5 2.3 0.0
Br -0.0 3.1 1.8
N -0.3 0.7 -1.6
C -0.1 -0.6 -2.2
H -1.7 -2.6 1.2
H -1.1 -1.9 2.7
H -0.3 -3.2 2.1
H 1.0 -1.2 1.6
H 0.4 -1.9 0.1
H -1.6 -0.3 0.2
H -0.8 0.4 1.6
H 1.9 1.0 1.0
H 2.0 -0.0 -0.4
H 2.1 1.7 -0.6
H -0.1 3.0 -0.7
H -1.5 2.3 -0.0
H 0.3 1.4 -2.2
H -0.3 -0.6 -3.2
H -0.8 -1.3 -1.7
H 0.9 -1.0 -2.0

Transition state (Å), 71.6 kcal/mol above it:
C -1.2 -2.2 2.0
C -0.1 -1.4 1.3
C -0.7 -0.1 0.7
C 0.2 0.8 -0.1
C 1.7 0.6 -0.1
C -0.2 2.3 0.1
Br 0.4 2.9 1.9
N -0.4 0.6 -1.5
C 0.2 -0.5 -2.3
H -1.9 -2.5 1.2
H -1.7 -1.6 2.7
H -0.8 -3.1 2.4
H 0.7 -1.2 2.0
H 0.4 -2.0 0.5
H -1.3 0.1 -1.0
H -1.2 0.5 1.5
H 2.1 0.8 0.9
H 1.9 -0.5 -0.3
H 2.2 1.2 -0.8
H 0.3 2.9 -0.6
H -1.2 2.4 0.1
H -0.6 1.4 -2.1
H -0.4 -0.7 -3.2
H 0.2 -1.4 -1.7
H 1.2 -0.2 -2.6

Product (Å), at 11.8 kcal/mol:
C -1.2 -2.5 1.7
C -0.0 -1.6 1.3
C -0.4 -0.2 1.2
C 0.3 0.8 0.8
C 1.8 0.7 0.4
C -0.2 2.2 0.8
Br 0.6 3.3 2.2
N -0.4 1.1 -2.4
C 0.2 -0.2 -2.7
H -2.0 -2.4 1.0
H -1.6 -2.2 2.7
H -0.9 -3.6 1.8
H 0.8 -1.8 2.1
H 0.4 -2.0 0.4
H -1.3 1.0 -2.0
H -1.5 0.0 1.5
H 2.4 1.2 1.1
H 2.1 -0.4 0.4
H 1.9 1.1 -0.6
H -0.0 2.7 -0.2
H -1.3 2.2 1.0
H -0.6 1.6 -3.3
H -0.4 -0.8 -3.4
H 0.3 -0.7 -1.7
H 1.2 -0.1 -3.1

Bond lengths, start to saddle to product (Å; atoms in order): C3-H15 1.09, 1.77, 3.57; C4-N8 1.47, 1.60, 3.35; N8-H15 2.49, 1.13, 1.01


C/C(N)=N/CC(S)S → C/C(N)=N/CC=S.S (loss of hydrogen sulfide)

Reactant (Å):
C 1.7 -0.5 -2.2
C 0.5 -0.5 -1.3
N -0.3 -1.6 -1.5
N 0.4 0.3 -0.3
C -0.7 0.1 0.5
C -0.7 1.2 1.6
S 0.9 1.0 2.5
S -2.1 1.1 2.7
H 2.3 -1.4 -2.2
H 2.4 0.3 -1.9
H 1.4 -0.2 -3.2
H -0.3 -2.0 -2.4
H -1.2 -1.5 -1.1
H -1.7 0.3 -0.0
H -0.7 -0.8 1.0
H -0.7 2.2 1.2
H 0.5 1.6 3.6
H -1.8 -0.1 3.2

Transition state (Å), 43.3 kcal/mol above it:
C 1.8 -0.4 -2.1
C 0.5 -0.5 -1.3
N -0.4 -1.5 -1.7
N 0.4 0.3 -0.3
C -0.9 0.1 0.5
C -1.0 1.1 1.6
S 0.6 0.8 2.6
S -2.3 0.9 2.7
H 2.3 -1.4 -2.1
H 2.4 0.3 -1.7
H 1.6 -0.2 -3.1
H -0.2 -1.9 -2.6
H -1.3 -1.5 -1.3
H -1.8 0.3 -0.1
H -1.0 -0.9 0.9
H -0.8 2.1 1.2
H 0.4 1.9 3.4
H -0.5 0.1 3.4

Product (Å), at 16.2 kcal/mol:
C 1.8 -0.1 -1.4
C 0.4 -0.3 -1.0
N -0.1 -1.5 -1.3
N -0.2 0.7 -0.3
C -1.5 0.4 0.1
C -2.1 1.5 0.9
S 1.3 -0.9 2.3
S -3.2 1.5 2.0
H 2.5 -0.8 -0.9
H 2.2 0.9 -1.1
H 1.9 -0.2 -2.5
H 0.3 -2.0 -2.0
H -1.1 -1.6 -1.2
H -2.2 0.2 -0.7
H -1.6 -0.5 0.8
H -1.6 2.5 0.7
H 1.2 0.5 2.1
H 1.8 -0.8 3.5

Bond lengths, start to saddle to product (Å; atoms in order): C6-S7 1.82, 1.90, 4.32; S8-H18 1.34, 2.06, 5.73; S7-H18 3.03, 1.44, 1.34


CC1(CCl)NCC(=C=O)[SiH2]N1 → C/C(CCl)=N\[SiH2]C(=C=O)CN

Reactant (Å):
C -1.5 0.5 1.0
C 0.0 0.3 0.9
C 0.7 0.5 2.3
Cl 0.1 -0.6 3.5
N 0.4 -1.0 0.5
C -0.2 -1.5 -0.8
C 0.1 -0.6 -1.9
C 0.5 -1.1 -3.1
O 0.8 -1.5 -4.1
Si 0.2 1.2 -1.6
N 0.6 1.3 0.1
H -1.9 -0.3 1.6
H -1.7 1.5 1.5
H -1.9 0.5 0.0
H 0.5 1.5 2.7
H 1.8 0.4 2.2
H 0.3 -1.7 1.2
H -1.3 -1.5 -0.6
H 0.1 -2.5 -1.0
H -1.1 1.9 -1.8
H 1.2 1.9 -2.4
H 1.6 1.4 0.2

Transition state (Å), 47.8 kcal/mol above it:
C -1.5 0.5 0.9
C -0.0 0.4 1.0
C 0.5 0.7 2.4
Cl -0.0 -0.6 3.5
N 0.6 -0.9 0.5
C 0.0 -1.5 -0.7
C 0.1 -0.5 -1.9
C 0.2 -0.9 -3.1
O 0.3 -1.2 -4.2
Si 0.3 1.3 -1.5
N 0.8 1.3 0.1
H -2.0 -0.2 1.5
H -1.8 1.5 1.2
H -1.9 0.3 -0.1
H 0.1 1.6 2.7
H 1.6 0.7 2.4
H 0.8 -1.6 1.2
H -1.0 -1.7 -0.5
H 0.6 -2.4 -0.9
H -1.0 2.0 -1.8
H 1.3 1.9 -2.4
H 1.4 -0.0 0.1

Product (Å), at 9.8 kcal/mol:
C -1.5 1.0 1.5
C -0.1 1.4 1.1
C 0.8 1.8 2.3
Cl 0.8 0.5 3.5
N -0.2 -1.9 0.1
C -0.0 -2.1 -1.4
C 0.5 -0.8 -2.0
C 1.6 -0.8 -2.8
O 2.5 -0.8 -3.5
Si -0.2 0.8 -1.5
N 0.4 1.3 -0.0
H -1.6 -0.0 1.7
H -1.9 1.6 2.3
H -2.2 1.2 0.6
H 0.4 2.7 2.8
H 1.8 2.0 1.9
H -0.6 -2.7 0.5
H -1.0 -2.3 -1.8
H 0.6 -2.9 -1.6
H -1.7 0.6 -1.6
H 0.2 1.8 -2.5
H 0.7 -1.7 0.5

Changing bonds at start, saddle and product (Å; atoms numbered as listed): C2-N5 1.47, 1.53, 3.47; N11-H22 1.01, 1.47, 3.14; N5-H22 2.67, 1.23, 1.01